Computed reactant, transition state and product (electronic energies, gas phase; from a machine-learned potential, ±1.5 kJ/mol)

C/C=C/OC(C)(O)CC → CCC(C)=O.CCC=O

Start (Å)
C 3.361 0.739 -0.991
C 1.974 0.377 -0.553
C 1.228 -0.478 -1.262
O -0.018 -0.973 -1.062
C -0.751 -0.715 0.144
C -1.911 -1.682 0.088
O -0.003 -1.075 1.276
C -1.208 0.743 0.166
C -2.085 1.084 1.364
H 3.457 1.812 -1.160
H 4.101 0.463 -0.240
H 3.619 0.229 -1.918
H 1.607 0.864 0.341
H 1.637 -0.906 -2.169
H -2.562 -1.440 -0.750
H -2.477 -1.637 1.014
H -1.520 -2.687 -0.038
H 0.855 -0.642 1.232
H -0.337 1.394 0.155
H -1.743 0.927 -0.766
H -2.275 2.155 1.400
H -3.049 0.580 1.314
H -1.598 0.793 2.293

Saddle point (Å), 119 kJ/mol above the start
C 3.416 0.173 -0.769
C 1.930 0.410 -0.722
C 1.066 -0.248 -1.598
O -0.196 -0.115 -1.560
C -0.809 -0.415 0.244
C -1.676 -1.591 -0.095
O 0.258 -0.655 0.913
C -1.478 0.921 0.436
C -2.205 0.964 1.779
H 3.930 0.973 -1.301
H 3.843 0.117 0.231
H 3.641 -0.766 -1.274
H 1.593 1.376 -0.360
H 1.478 -1.055 -2.219
H -2.382 -1.342 -0.882
H -2.226 -1.881 0.801
H -1.055 -2.427 -0.405
H 1.216 -0.242 0.286
H -0.707 1.689 0.405
H -2.166 1.100 -0.388
H -2.644 1.947 1.940
H -3.010 0.231 1.820
H -1.514 0.760 2.595

Product (Å), -32 kJ/mol from the start
C 3.501 0.668 -1.501
C 2.135 0.593 -0.826
C 1.139 -0.134 -1.677
O 0.034 0.271 -1.953
C -0.955 -0.747 0.758
C -1.813 -1.723 -0.001
O 0.151 -1.050 1.161
C -1.533 0.627 0.996
C -2.445 0.615 2.223
H 3.464 1.275 -2.403
H 4.237 1.103 -0.830
H 3.853 -0.326 -1.778
H 1.739 1.581 -0.594
H 1.478 -1.118 -2.056
H -1.801 -1.429 -1.052
H -2.848 -1.685 0.339
H -1.418 -2.730 0.100
H 2.204 0.030 0.107
H -0.705 1.317 1.146
H -2.090 0.939 0.112
H -2.866 1.604 2.395
H -3.273 -0.082 2.098
H -1.887 0.323 3.112

Bond lengths, start to saddle to product (Å; atoms in order): O4–C5 1.44, 1.93, 3.06; O7–H18 0.96, 1.22, 2.55; C2–H18 2.34, 1.40, 1.09